Lowest calculated barriers found (gas phase, no zero-point energy; products apart; closed-shell steps only)

reaction, barrier, reaction energy (kcal/mol)
CC(Br)(ON)C(O)=S>>CC(Br)(ON)C(=O)S  30.4 ± 0.6  -2.8 ± 0.6
CC(Br)(ON)C(O)=S>>Br.C=C(ON)C(O)=S  37.4 ± 0.6  20.6 ± 0.6
CC(Br)(ON)C(O)=S>>C[C@]1(Br)ON[C@]1(O)S  43.5 ± 0.6  12.9 ± 0.6
CC(Br)(ON)C(O)=S>>C/C(Br)=C(/O)S.N=O  48.2 ± 0.6  39.3 ± 0.6
C[C@H](N)N[C@@](C)(ON)OC#N>>C=CNC(C)(ON)OC#N.N  79.2 ± 0.8  16.5 ± 0.8
ClC1(C2CC2)CO1>>O=C(CCl)C1CC1  47.7 ± 0.5  -24.8 ± 0.5
ClC1(C2CC2)CO1>>O=CC(Cl)C1CC1  53.6 ± 2.1  -18.2 ± 0.5
ClC1(C2CC2)CO1>>OCC(Cl)=C1CC1  71.8 ± 0.5  1.0 ± 0.5
ClC1(C2CC2)CO1>>OCC1(Cl)[C@H]2C[C@@H]21  78.1 ± 0.5  8.8 ± 0.5